Substituent effects on [R]CC(=O)OC(C)=O with methanethiol (addition), calculated (gas phase, electronic energies; relative to separate molecules; lowest routes found; from a machine-learned potential, ±0.9 kcal/mol)

R = dimethylamino: CC(=O)OC(=O)CN(C)C.CS → CSC(O)(CN(C)C)OC(C)=O

barrier, kcal/mol
CC(=O)OC(=O)CCO.CS → CSC(O)(CCO)OC(C)=O: 39.1
CC(=O)OC(=O)COC(F)(F)F.CS → CSC(O)(COC(F)(F)F)OC(C)=O: 37.7
CC(=O)OC(=O)CN(C)C.CS → CSC(O)(CN(C)C)OC(C)=O: 45.3
CC(=O)OC(=O)CS(C)(=O)=O.CS → CSC(O)(CS(C)(=O)=O)OC(C)=O: 43.2
CC(=O)OCC(=O)OC(C)=O.CS → CSC(O)(COC(C)=O)OC(C)=O: 41.5
CC(=O)OC(=O)CC(F)(F)F.CS → CSC(O)(CC(F)(F)F)OC(C)=O: 38.4
CC(=O)OC(=O)C[SiH3].CS → CSC(O)(C[SiH3])OC(C)=O: 39.6
CC(=O)OC(=O)CC(F)F.CS → CSC(O)(CC(F)F)OC(C)=O: 41.8